Computed barriers and reaction energies (electronic energies, gas phase; relative to the pair in contact; products in contact; from a machine-learned potential, ±0.02 eV)

C=[CH:1][SiH3].[O-][N+]([O-])=[CH2:2]>>C=[C-:1][SiH3].O=[N+]([O-])[CH3:2]
broken C1–H3; formed H3–C2
reaction energy 1.16 eV; Ea = 1.21 eV

---

FC/C=C/[OH:1].[O-][N+]([O-])=[CH2:2]>>FC/C=C/[O-:1].O=[N+]([O-])[CH3:2]
broken O1–H3; formed H3–C2
reaction energy -0.41 eV; Ea = 0.02 eV